[1,3] hydrogen shift: 25 computed examples (gas phase, no zero-point energy; closed-shell steps only; machine-learned potential)

(barrier, reaction energy; kJ/mol)
CO/C(C)=C\NN | CO/C(C)=[C-]\N[NH3+] | 295 ± 2 | +293 ± 2
C=CC(N=C=O)C(C)=O | C=C/C(N=C=O)=C(/C)O | 269 ± 3 | +17 ± 3
CC1=C(O)SC(C)NC1 | C[C@@H]1NC[C@@H](C)C(=O)S1 | 241 ± 3 | -57 ± 3
C=C(N)C(C)(Br)NC | CNC(C)(Br)C(C)=N | 288 ± 2 | -18 ± 2
C[BH2-][OH+]CC(=O)O | C[BH2-][OH+]C=C(O)O | 329 ± 2 | +125 ± 2
CC(C)/C=C/C(=N)O | CC(C)/C=C/C(N)=O | 143 ± 2 | -44 ± 2
CC(C)/C=C/C(=N)O | CC(C)C=C=C(N)O | 315 ± 2 | +128 ± 2
CC(=O)C1(C)CC=CCN1C | C=C(O)C1(C)CC=CCN1C | 288 ± 3 | +41 ± 3
N/C(O)=C(/C=O)CO | NC(=O)C(C=O)CO | 224 ± 2 | -10 ± 2
N=C(CC1CC1)C(=O)Cl | N/C(=C/C1CC1)C(=O)Cl | 288 ± 3 | +6 ± 3
C[C@@H]1CC(=N)[C@@H]1Cl | CC1CC(N)=C1Cl | 353 ± 2 | +8 ± 2
C=C/N=C(/N)C(=O)F | C=CNC(=N)C(=O)F | 191 ± 2 | -15 ± 2
C=C1[C@@H](C=O)[C@@]12CBCS2 | C=C1/C(=C/O)C12CBCS2 | 287 ± 3 | +59 ± 3
O/C=C/NO | OC/C=N/O | 226 ± 2 | -53 ± 1
C=NC1=C(C)N(O)C1 | C=[N+]=C1CN([O-])C1C | 289 ± 9 | +137 ± 9
CC1CC(=C=S)CC1=O | CC1=C(O)CC(=C=S)C1 | 326 ± 3 | +37 ± 3
CO[C@@]1(C)C[SiH2][C@@H](N)O1 | CO[C@@]1(C)C[SiH-][C@@H]([NH3+])O1 | 249 ± 3 | +188 ± 3
C/N=C(C)/C=N/C(C)S | CNC(C)=C=NC(C)S | 253 ± 3 | +78 ± 3
CN([C@@H]1CN1)[C@@H](F)S | C[NH+](C(F)[S-])C1CN1 | 129 ± 2 | +70 ± 2
CC(N[N+](=O)[O-])=[N+](C)C | C/C(=N/[N+](=O)O)N(C)C | 153 ± 3 | +14 ± 3
C/N=C(\C)COCS | CN/C(C)=C/OCS | 270 ± 2 | +21 ± 2
CB(O)C(S)C(=N)SS | CB(O)/C(S)=C(\N)SS | 314 ± 3 | -5 ± 3
CC/N=C/C(Cl)C(N)(N)CC | CCN/C=C(/Cl)C(N)(N)CC | 267 ± 3 | +19 ± 3
CCc1c(O)c[nH]c1O | CCc1c(O)cn[c-]1[OH2+] | 295 ± 3 | +267 ± 3
C=CC(N=C=O)S(C)=O | C=C/C(=N/[C-]=O)[S+](C)O | 204 ± 3 | +91 ± 3